Loss of propene, calculated (gas phase, no zero-point energy; products apart; closed-shell steps only; ±0.6 kcal/mol)

(reaction energy, barrier; kcal/mol)
CC(C)N(C#N)N(C)SCS → C=CC.CN(N=C=N)SCS: 31, 55
CCCOC(C)(O)CN(C)N → C=CC.CN(N)CC(C)(O)O: 15, 73
C=CCC([SiH2]O)SC → C=CC.CS/C=[SiH]\O: 39, 70
CC=C=COC(C)C → C=CC.CC=C=CO: 20, 69
C=CCC([SiH2]O)SC → C=CC.CS/C=[SiH]/O: 39, 67
CCCO[C@@H](CC)[C@H](C)N → C=CC.CC[C@H](O)[C@H](C)N: 13, 73
CC(C)C(N)N=N → C=CC.N/C=N\N: 15, 59
CC=C=COC(C)C → C/C=C/C=O.C=CC: -6, 47
CCCNCC1CN1 → C=CC.NCC1CN1: 18, 73
C=CCC1(C)CNSS1 → C=C1CNSS1.C=CC: 24, 62